Addition: 10 computed examples (gas phase, electronic energies; relative to separate molecules; closed-shell steps only)

(reaction energy; eV)
C=C/N=C(/F)Cl.CO[SiH3]>>CO[SiH2]C(C)/N=C(/F)Cl  -1.30 ± 0.03
C=C1C/C1=N\O.N=C1CC=CP1>>C=C1C/C1=N\OC1CPC(=N)C1  -0.81 ± 0.04
C=C1N=N1.C[SiH2]CC=O>>C[SiH2]CC(=O)CC1=NN1  -1.28 ± 0.03
CP1CC1C=O.O=NC#CF>>O=CC1CP1CC(F)=C=NO  -2.52 ± 0.03
C=C1C=NC1=O.FC1=C2CN2C=C1>>C=C1C([O-])=N[C@H]1[C@]12C[N+]1=CC=C2F  0.08 ± 0.10
C=CC(=C)C.COS(=O)(=O)OC>>C/C=C(/C)CCOS(=O)(=O)OC  -1.02 ± 0.04
CO.COS(=O)(=O)OCC(F)(F)F>>COS(=O)(O)(OC)OCC(F)(F)F  2.15 ± 0.04
CNCC(N)=S.CSC=S>>CNCC(=N)SSCSC  -0.34 ± 0.03
N#COCCl.O=C=C[SiH3]>>N=C(OC#C[SiH3])OCCl  0.32 ± 0.03
C=C1C/C1=N\O.N=C1CC=CP1>>CC1(P2C=CCC2=N)C/C1=N\O  -1.77 ± 0.04